Cc1ccc(CC(=O)Cl)cc1 with 5 partners: lowest calculated barriers found (gas phase, no zero-point energy; relative to the pair in contact; products in contact; ±0.9 kcal/mol)

- cyanomethanide → CC#N.Cc1ccc(/C=C(\[O-])Cl)cc1 (barrier 0.8 kcal/mol, reaction energy -33.8 kcal/mol)
- methanethiolate → CS.Cc1ccc(/C=C(\[O-])Cl)cc1 (barrier 2.4 kcal/mol, reaction energy -10.4 kcal/mol)
- borohydride → B.Cc1ccc(CC=O)cc1.[Cl-] (barrier 7.4 kcal/mol, reaction energy -4.0 kcal/mol)
- nitronium → C[C@@]12C=C[C@@](CC(=O)Cl)(C=C1)O[N+]2=O (barrier 8.7 kcal/mol, reaction energy +1.6 kcal/mol)
- chloride → Cc1ccc(CCl)cc1.[C-]#[O+].[Cl-] (barrier 41.7 kcal/mol, reaction energy +10.9 kcal/mol)